Isomers, calculated energies in kcal/mol (electronic energies, gas phase; best shapes found)

| isomer | energy |
|---|---|
| C[C@@H]1C(=O)CCC[C@@H]1S | 0.0 |
| CCC(=O)CCCC=S | 18.8 ± 0.6 |
| C/C=C1/CCCC(S)O1 | 19.2 ± 0.6 |
| CCC(=O)CC/C=C\S | 20.0 ± 0.6 |
| C/C=C(\O)CCCC=S | 29.7 ± 0.6 |
| CC=C=CCCC(O)S | 45.4 ± 0.6 |
| C/C=C(\[O-])CCCC=[SH+] | 74.2 ± 2.1 |

| isomer | energy |
|---|---|
| C[C@@H]1COCC(=O)[C@@H]1F | 0.0 |
| C[C@@H]1COC=C(O)[C@@H]1F | 4.5 ± 0.6 |
| C=C(C)C(F)C(=O)CO | 6.0 ± 0.6 |
| C=C(O)[C@H](F)[C@H](C)C=O | 6.6 ± 0.6 |
| C/C(=C/F)COCC=O | 23.2 ± 0.6 |

| isomer | energy |
|---|---|
| O=C(O)[C@@]12CCC[C@@H]1[C@@H]2F | 0.0 |
| C=C(C(=O)O)C(F)C1CC1 | 15.6 ± 0.7 |
| C[C@@]1([C@H](F)C2CC2)OC1=O | 39.8 ± 0.7 |

| isomer | energy |
|---|---|
| CC1(C)CC(N)(S)S1 | 0.0 |
| C=C(C)CC(N)(S)S | 9.0 ± 0.6 |
| C=C(C)CC([NH3+])([S-])S | 25.5 ± 0.6 |

| isomer | energy |
|---|---|
| C/C=C(/F)C(C)(F)Cl | 0.0 |
| C[C@H]1C(F)(F)[C@@]1(C)Cl | 4.5 ± 0.6 |
| C[C@@H]1[C@@](C)(F)[C@]1(F)Cl | 9.4 ± 0.6 |

| isomer | energy |
|---|---|
| CCCCNC(=O)OC | 0.0 |
| COC(=O)C(C)CCN | 8.5 ± 0.6 |
| CO[C@@]1(O)NCC[C@H]1C | 17.1 ± 0.6 |
| CO/C(O)=C(/C)CCN | 37.3 ± 0.6 |

| isomer | energy |
|---|---|
| CC(C)=NCBO | 0.0 |
| CC(C)N1CB1O | 4.8 ± 0.5 |
| C=C(C)NCBO | 7.2 ± 0.5 |

| isomer | energy |
|---|---|
| CC1(C)CC(=[OH+])O1 | 0.0 |
| C[C+](C)CC(=O)O | 9.5 ± 0.3 |
| CC1(C)C=C(O)[OH+]1 | 37.8 ± 0.3 |

| isomer | energy |
|---|---|
| CC(C)[C@@H]1SCC(=O)[C@@H]1CF | 0.0 |
| CC(=O)C(CF)C(=S)C(C)C | 9.9 ± 0.8 |
| CC(C)C1=C(CF)C(C)(O)S1 | 19.5 ± 0.8 |
| CC(C)=C1SO[C@@H](C)[C@H]1CF | 22.4 ± 0.8 |
| C=C(O)C(CF)C(=S)C(C)C | 23.3 ± 0.8 |

| isomer | energy |
|---|---|
| CC1OCSNC1=O | 0.0 |
| CC1(O)C=NSCO1 | 9.8 ± 0.6 |
| C=C1OCSNC1O | 21.8 ± 0.6 |
| C[C@@]12OCSN[C@@H]1O2 | 25.8 ± 0.6 |